Calculated reactions, lowest barriers found (electronic energies, gas phase; products apart; closed-shell steps only; machine-learned potential)

Reactant: C=C1CCS[SiH](O)O1
Product: C=CC(=C)O[SiH](O)S
Barrier: 3.02 ± 0.02 eV
Reaction energy: 0.58 ± 0.02 eV

Reactant: C=C1CCS[SiH](O)O1
Product: C=C(CC=S)O[SiH2]O
Barrier: 3.22 ± 0.02 eV
Reaction energy: 1.85 ± 0.02 eV

Reactant: C=C1CCS[SiH](O)O1
Product: C=C(CC)O[Si](O)=S
Barrier: 3.23 ± 0.02 eV
Reaction energy: 0.20 ± 0.02 eV

Reactant: C=C1CCS[SiH](O)O1
Product: C=CCCS[Si](=O)O
Barrier: 3.33 ± 0.02 eV
Reaction energy: 0.73 ± 0.02 eV

Reactant: C=C1CCS[SiH](O)O1
Product: C=C=CCS[SiH](O)O
Barrier: 3.67 ± 0.03 eV
Reaction energy: 1.05 ± 0.02 eV

* * *

Reactant: COC1SSS1
Product: COC1SS1=S
Barrier: 1.23 ± 0.09 eV
Reaction energy: 0.14 ± 0.02 eV

Reactant: COC1SSS1
Product: C=O.[S-]SC=[SH+]
Barrier: 2.51 ± 0.03 eV
Reaction energy: 0.69 ± 0.02 eV

Reactant: COC1SSS1
Product: C=O.S=S=CS
Barrier: 2.51 ± 0.03 eV
Reaction energy: 0.69 ± 0.02 eV

* * *

Reactant: CCCC1(CF)CCCPO1
Product: CCCC(CF)CCCP=O
Barrier: 2.67 ± 0.09 eV
Reaction energy: 0.24 ± 0.03 eV

Reactant: CCCC1(CF)CCCPO1
Product: CCC/C(=C\F)CCCPO
Barrier: 2.85 ± 0.03 eV
Reaction energy: 0.47 ± 0.03 eV

Reactant: CCCC1(CF)CCCPO1
Product: CCC/C(=C/F)CCCPO
Barrier: 3.08 ± 0.03 eV
Reaction energy: 0.49 ± 0.03 eV

Reactant: CCCC1(CF)CCCPO1
Product: CCC.F/C=C1/CCCPO1
Barrier: 5.26 ± 0.03 eV
Reaction energy: 1.19 ± 0.03 eV

* * *

Reactant: COCNOCC(C)Cl
Product: C=NOCC(C)Cl.CO
Barrier: 2.42 ± 0.03 eV
Reaction energy: 0.22 ± 0.03 eV

Reactant: COCNOCC(C)Cl
Product: C/C=C/ONCOC.Cl
Barrier: 2.50 ± 0.03 eV
Reaction energy: 0.71 ± 0.03 eV

Reactant: COCNOCC(C)Cl
Product: C=O.CNOCC(C)Cl
Barrier: 3.29 ± 0.03 eV
Reaction energy: 0.49 ± 0.03 eV

Reactant: COCNOCC(C)Cl
Product: COCNOCCCCl
Barrier: 3.33 ± 0.03 eV
Reaction energy: 0.07 ± 0.03 eV